Lowest calculated barriers found (gas phase, electronic energies; products apart; from a machine-learned potential, ±0.7 kcal/mol)

**C=C(N)CN(N)C(=C)NC**
→ C=C(N)CC/C(=N\N)NC: Ea = 43 kcal/mol   ΔE -14 kcal/mol  ([3,3] sigmatropic shift)
→ CNC1(C)CC(=N)CN1N: Ea = 60 kcal/mol   ΔE -14 kcal/mol
→ C=C([NH3+])[CH-]N(N)C(=C)NC: Ea = 77 kcal/mol   ΔE 53 kcal/mol  ([1,3] hydrogen shift)
→ C=C(NC)[NH+]([CH2-])N.C=C=N: Ea = 87 kcal/mol   ΔE 88 kcal/mol